Calculated barriers (electronic energies, gas phase; relative to separate molecules; closed-shell steps only; machine-learned potential)

O=C(CC1CO1)OC[SiH3]
- C1O[C@H](C[C@@H]2CO2)O[SiH2]1: activation energy 53.2 ± 0.7 kcal/mol
- O=C(/C=C/CO)OC[SiH3]: activation energy 56.4 ± 0.6 kcal/mol
- O=CCCC(=O)OC[SiH3]: activation energy 61.0 ± 2.1 kcal/mol
- CC(=O)CC(=O)OC[SiH3]: activation energy 62.7 ± 2.1 kcal/mol
- O=C1CCCO[SiH2]CO1: activation energy 66.1 ± 0.7 kcal/mol
- C=[SiH2].O=C(O)CC1CO1: activation energy 66.3 ± 0.6 kcal/mol
- C1O[SiH2]1.O=CCC1CO1: activation energy 66.5 ± 0.7 kcal/mol

---

C#N.CC(=O)OCC(C)(C)C
- CC(=O)O/C=N\CC(C)(C)C: activation energy 65.0 ± 0.8 kcal/mol
- C=NC(OC(C)=O)C(C)(C)C: activation energy 73.0 ± 2.1 kcal/mol